Calculated relative energies of isomers, kJ/mol (electronic energies, gas phase; best shapes found)

| isomer | energy |
|---|---|
| C=NC(C)(N)C(=S)N=O | 0 |
| C/N=[NH+]/C(C)=C(\[S-])N=O | 60 ± 9 |
| CN1NC1(C)C(=S)N=O | 114 ± 9 |

| isomer | energy |
|---|---|
| CCCC(C)(Cl)C#CCN | 0 |
| CCCC(C)(Cl)/C=C1\CN1 | 27 ± 3 |
| CCCC1(C)C(Cl)=C1CN | 79 ± 3 |

| isomer | energy |
|---|---|
| C=NCN(S)C(=O)O | 0 |
| C=NCOC(=O)NS | 18 ± 2 |
| C=NCO/C(O)=N/S | 77 ± 2 |